Calculated reaction energies (gas phase, no zero-point energy; relative to separate molecules; products apart, ions in contact; closed-shell steps only; machine-learned potential)

Reactions of C[C@H](CP)[C@@H](N)Br
  CC(C=[NH2+])CP.[Br-]   energy change +52 ± 2 kJ/mol  (dissociation)


Reactions of C=N[C@H](C)[C@@H]1[C@H](C)[C@@H]1Cl
  C=N[C@H](C)[C@@H](Cl)/C=C\C   energy change -35 ± 3 kJ/mol
  C/C=N/CC(C)/C=C\Cl   energy change -45 ± 3 kJ/mol


Reactions of C1=C2CCSC12.N#CC(N)Br
  NC(Br)=C=N[C@]12CCS[C@H]1C2   energy change -121 ± 3 kJ/mol  (addition)
  N[C@H](Br)/C=N/[C@]12C=C1SCC2   energy change -24 ± 3 kJ/mol  (addition)
  N[C@H](Br)/C=N/[C@@H]1C2=CCS[C@@H]21   energy change -56 ± 3 kJ/mol  (addition)


Reactions of CC/C(O)=C/CO
  C=CC(=O)CC.O   energy change +15 ± 1 kJ/mol  (loss of water)
  C=C/C(O)=C\C.O   energy change +56 ± 1 kJ/mol  (loss of water)
  C=C=C(O)CC.O   energy change +123 ± 1 kJ/mol  (loss of water)
  CC[C@H](O)[C@H]1CO1   energy change +69 ± 1 kJ/mol
  CC=C=CCO.O   energy change +134 ± 1 kJ/mol  (loss of water)
  CC.O=C=CCO   energy change +86 ± 1 kJ/mol  (loss of ethane)


Reactions of CP/N=C(\C)N
  CPNC(C)=N   energy change -4 ± 2 kJ/mol  ([1,3] hydrogen shift)
  C[P-]NC(C)=[NH2+]   energy change +99 ± 2 kJ/mol  ([1,2] hydrogen shift)
  C=P.CC(=N)N   energy change +134 ± 2 kJ/mol
  C.C=C(N)N=P   energy change +161 ± 2 kJ/mol  (loss of methane)
  C.CPN=C=N   energy change +75 ± 2 kJ/mol  (loss of methane)


Reactions of CC1=NBON1.FC1(CS)NO1
  CC1=N[BH-](O/[NH+]=C(/F)CS)ON1   energy change -17 ± 4 kJ/mol


Reactions of [NH+]#CN(CCc1ccccc1)[B-](F)(F)F
  C=C1C=CC=CC1C(=N)[N+](=C)[B-](F)(F)F   energy change +138 ± 4 kJ/mol  ([3,3] sigmatropic shift)
  [NH+]#CN(C1CC12C=CCC=C2)[B-](F)(F)F   energy change +186 ± 4 kJ/mol


Reactions of N#CN1BC1.OOC1=CCC1
  N#CN1C[BH-]1[O+](O)C1=CCC1   energy change -27 ± 3 kJ/mol  (addition)


Reactions of CO[C@H]1CC[C@@H](c2cccs2)C1=O
  C=O.OC1=CCCC1c1cccs1   energy change +83 ± 4 kJ/mol  (loss of formaldehyde)
  CO[C@H]1CC/C=C2/C=C[C@@H](S2)C1=O   energy change +154 ± 4 kJ/mol  ([1,5] shift of a group)
  COC1CCC(c2cccs2)=C1O   energy change +6 ± 4 kJ/mol  ([1,3] hydrogen shift)
  COC1CC/C(=C2\C=CCS2)C1=O   energy change +29 ± 4 kJ/mol  ([1,5] hydrogen shift)


Reactions of CC1=CC(=O)S1
  C#CC.O=C=S   energy change +35 ± 2 kJ/mol  (retro-[2+2] cycloaddition)
  CC1=C=C(O)S1   energy change +295 ± 2 kJ/mol  ([1,3] hydrogen shift)


Reactions of C=NCC(=S)ON=C
  C#N.C=NCC(=O)S   energy change -153 ± 2 kJ/mol  (loss of hydrogen cyanide)
  C#N.C=NOC(=C)S   energy change +45 ± 2 kJ/mol  (loss of hydrogen cyanide)
  C=NOC1C=NCS1   energy change -64 ± 2 kJ/mol


Reactions of C=C1CC1C#CC
  C#CCC=C=CC   energy change -9 ± 1 kJ/mol
  C=CC(=C)C#CC   energy change -95 ± 1 kJ/mol